Computed activation energies (gas phase, no zero-point energy; ±0.6 kcal/mol)

CC[C:1](CBr)([OH:2])[NH:3]C>>CC[C:1](CBr)=[O:2].C[NH2:3]
broken C1–N3, O2–H4; formed N3–H4
barrier 37.8 kcal/mol

CC[C:1](CBr)([OH:2])[NH:3]C>>CC/[C:1](CBr)=[N:3]\C.[OH2:2]
broken C1–O2, N3–H4; formed O2–H4
barrier 48.8 kcal/mol

CC[C:1](CBr)([OH:2])[NH:3]C>>CC/[C:1](CBr)=[N:3]/C.[OH2:2]
broken C1–O2, N3–H4; formed O2–H4
barrier 55.5 kcal/mol

CCC(O)([CH2:1]Br)[NH:2]C>>CCC(O)([CH-:1]Br)[NH2+:2]C
broken C1–H3; formed N2–H3
barrier 60.6 kcal/mol

CC[C:1](NC)([OH:2])[CH2:3]Br>>Br[CH3:3].CC[C:1](NC)=[O:2]
broken C1–C3, O2–H4; formed C3–H4
barrier 63.9 kcal/mol


CN/N=C(/CCl)C[CH:1]([NH2:2])[OH:3]>>CN/N=C(/CCl)C[CH:1]=[O:3].[NH3:2]
broken C1–N2, O3–H4; formed N2–H4
barrier 43.9 kcal/mol

C[NH:1]/N=C(\CC(N)O)[CH2:2][Cl:3]>>C/[N:1]=N/C(CC(N)O)=[CH2:2].[ClH:3]
broken N1–H4, C2–Cl3; formed Cl3–H4
barrier 44.4 kcal/mol

CN/N=C(/CCl)C[CH:1]([NH2:2])[OH:3]>>CN/N=C(/CCl)C[CH:1]=[NH:2].[OH2:3]
broken C1–O3, N2–H4; formed O3–H4
barrier 52.7 kcal/mol

CN/N=C(/CCl)[CH2:1][CH:2](N)[OH:3]>>CN/N=C(CCl)\[CH:1]=[CH:2]\N.[OH2:3]
broken C1–H4, C2–O3; formed O3–H4
barrier 53.3 kcal/mol

CN/N=C(/CCl)[CH2:1][CH:2](N)[OH:3]>>CN/N=C(/CCl)[CH3:1].N[CH:2]=[O:3]
broken C1–C2, O3–H4; formed C1–H4
barrier 58.0 kcal/mol

CN/[N:1]=[C:2](/CCl)CC(N)[OH:3]>>CN[NH:1][C@:2]1(CCl)C[C@@H](N)[O:3]1
broken O3–H4; formed N1–H4, C2–O3
barrier 69.6 kcal/mol


CC/C(=N/[CH:2]1C[O:3]1)[NH2:1]>>CCC(/N=[CH:2]\C[OH:3])=[NH:1]
broken N1–H4, C2–O3; formed O3–H4
barrier 15.2 kcal/mol

CC/C(N)=N/[CH:1]1[CH2:2][O:3]1>>CC/C(N)=N/[CH2:1][CH:2]=[O:3]
broken C1–O3, C2–H4; formed C1–H4
barrier 48.3 kcal/mol

CC/C(=N/[CH:2]1O[CH2:3]1)[NH2:1]>>CCC(/N=[CH:2]/O[CH3:3])=[NH:1]
broken N1–H4, C2–C3; formed C3–H4
barrier 49.8 kcal/mol